Substituent effects on [R]C=CC=C (ring closure (ring of 4)), calculated (gas phase, electronic energies; lowest routes found; machine-learned potential, ±0.5 kcal/mol)

R = acetoxy: C=C/C=C/OC(C)=O → CC(=O)OC1C=CC1

| R | barrier (kcal/mol) | reaction energy (kcal/mol) |
|---|---|---|
| trifluoromethoxy | 40 | 9 |
| fluoro | 40 | 10 |
| acetoxy | 41 | 11 |
| methoxy | 41 | 15 |
| dimethylphosphino | 44 | 12 |
| propynyl | 45 | 15 |
| ethynyl | 45 | 15 |
| cyano | 45 | 13 |
| methoxymethyl | 45 | 11 |
| carboxymethyl | 45 | 11 |
| isopropyl | 46 | 12 |
| chloromethyl | 46 | 11 |
| allyl | 46 | 12 |
| aminomethyl | 46 | 12 |
| trifluoromethyl | 46 | 9 |
| difluoromethyl | 46 | 10 |
| dihydroxyboryl | 47 | 12 |
| H | 47 | 12 |
| trimethylsilyl | 47 | 13 |